Computed reactant, transition state and product (gas phase, no zero-point energy; machine-learned potential, ±0.8 kcal/mol)

CCC1=C=COCS1 → C=S.CCC#CC=O (retro-[4+2] cycloaddition)

Reactant (Å):
C 0.8 0.7 1.9
C 0.2 1.6 0.8
C -0.1 0.8 -0.4
C -1.3 0.4 -0.9
C -1.7 -0.6 -1.7
O -0.9 -1.8 -1.7
C 0.4 -1.7 -1.1
S 1.2 -0.1 -1.4
H 0.1 -0.0 2.2
H 1.7 0.2 1.6
H 1.1 1.3 2.8
H -0.7 2.1 1.1
H 1.0 2.4 0.5
H -2.4 -0.6 -2.4
H 0.3 -1.8 -0.0
H 1.0 -2.4 -1.6

Transition state (Å), 25.5 kcal/mol above it:
C 0.7 0.8 1.9
C 0.1 1.6 0.8
C -0.3 0.8 -0.3
C -1.4 0.4 -0.9
C -1.7 -0.7 -1.8
O -1.5 -1.9 -1.5
C 1.0 -1.7 -1.0
S 1.2 -0.1 -1.3
H 0.0 0.1 2.3
H 1.6 0.2 1.6
H 1.1 1.4 2.7
H -0.7 2.2 1.2
H 0.9 2.3 0.4
H -2.2 -0.4 -2.7
H 0.7 -2.0 0.0
H 1.0 -2.4 -1.8

Product (Å), at 6.7 kcal/mol:
C 0.8 1.0 1.9
C -0.2 1.7 0.9
C -0.9 0.8 0.0
C -1.4 -0.0 -0.7
C -2.1 -1.0 -1.6
O -1.7 -2.1 -1.8
C 1.6 -1.8 -1.3
S 2.7 -0.6 -1.2
H 0.2 0.3 2.5
H 1.5 0.4 1.3
H 1.3 1.7 2.5
H -0.9 2.3 1.4
H 0.4 2.4 0.3
H -3.0 -0.6 -2.0
H 0.8 -1.8 -0.5
H 1.5 -2.5 -2.0

Bond lengths, start to saddle to product (Å; atoms in order): C3-S8 1.79, 2.03, 4.03; O6-C7 1.43, 2.52, 3.26


CS(=O)(=O)CC(CC=O)S(C)(=O)=O → C=S(=O)(O)C(CC=O)CS(C)(=O)=O ([1,3] hydrogen shift)

Reactant (Å):
C -0.3 0.8 -0.0
C 0.5 -0.3 -0.8
C 1.4 -1.2 0.0
C 0.8 -1.8 1.3
O -0.4 -1.8 1.6
S 0.8 1.9 0.8
C -0.3 3.2 1.4
O 1.3 1.2 2.0
O 1.7 2.4 -0.1
S -0.5 -1.1 -2.0
C -1.8 -2.0 -1.1
O -1.1 -0.1 -2.8
O 0.3 -2.1 -2.6
H -0.9 1.4 -0.7
H -0.9 0.3 0.7
H 1.2 0.3 -1.5
H 2.3 -0.6 0.4
H 1.8 -2.0 -0.6
H 1.6 -2.3 2.0
H -1.0 2.7 2.1
H -0.7 3.7 0.6
H 0.4 3.8 2.0
H -2.4 -1.2 -0.5
H -2.4 -2.4 -1.9
H -1.4 -2.7 -0.5

Transition state (Å), 64.4 kcal/mol above it:
C -0.3 0.8 0.1
C 0.5 -0.2 -0.8
C 1.4 -1.2 -0.1
C 0.9 -1.9 1.1
O -0.3 -1.9 1.5
S 0.9 1.8 0.9
C -0.1 3.1 1.6
O 1.5 1.0 2.0
O 1.8 2.4 -0.0
S -0.8 -1.0 -1.8
C -2.1 -1.8 -1.2
O -1.1 -0.0 -2.9
O -0.1 -2.3 -2.3
H -0.9 1.5 -0.6
H -0.9 0.3 0.8
H 1.0 0.3 -1.6
H 2.3 -0.6 0.2
H 1.7 -1.9 -0.8
H 1.6 -2.4 1.7
H -0.8 2.7 2.3
H -0.5 3.7 0.8
H 0.6 3.7 2.2
H -3.1 -1.2 -1.3
H -1.2 -2.7 -2.1
H -1.9 -2.2 -0.2

Product (Å), at 48.8 kcal/mol:
C -0.3 0.8 0.1
C 0.4 -0.3 -0.8
C 1.4 -1.2 -0.1
C 0.9 -1.9 1.1
O -0.3 -2.0 1.4
S 1.0 1.8 0.9
C -0.0 3.1 1.6
O 1.5 1.0 2.0
O 1.8 2.4 -0.1
S -1.0 -1.0 -1.7
C -2.3 -1.5 -1.0
O -1.2 -0.1 -2.8
O -0.1 -2.3 -2.1
H -0.8 1.5 -0.5
H -0.9 0.3 0.8
H 1.0 0.3 -1.6
H 2.3 -0.6 0.2
H 1.8 -1.9 -0.8
H 1.6 -2.4 1.7
H -0.8 2.7 2.3
H -0.5 3.7 0.8
H 0.7 3.7 2.2
H -3.1 -0.9 -1.1
H -0.8 -3.0 -2.5
H -2.2 -2.2 -0.2

Bond lengths, start to saddle to product (Å; atoms in order): C11-H24 1.09, 1.58, 2.53; O13-H24 2.84, 1.20, 0.97